Calculated relative energies of isomers, kJ/mol (gas phase, electronic energies; best shapes found; machine-learned potential)

NCC#CC([SiH3])CC=O  0
N=CC#CC([SiH3])CCO  14 ± 3
NCC#CC([SiH3])/C=C\O  22 ± 3
C=COC(=C=C[SiH3])CN  60 ± 3
NCC1=C=C([SiH3])CCO1  74 ± 3
NCC1=C=C([SiH3])CC1O  151 ± 9

CC(=S)CC(O)(C=N)ON  0
CC(=S)C[C@]1(O)ON[C@H]1N  2 ± 3
CC(=S)C[C@]1(ON)O[C@@H]1N  55 ± 3
C=C(C)SN/C=C(\O)ON  77 ± 3